Computed reactions, easiest found (gas phase, no zero-point energy; reactants and products apart; closed-shell steps only; from a machine-learned potential)

Br[C@]12N[C@H]1OO2.OC#CCCS

| product | reaction energy (kcal/mol) | barrier (kcal/mol) |
|---|---|---|
| Br[C@]12N[C@H]1OO2.O=C=CCCS | -29 ± 1 | 34 ± 1 |

CC/C=C(/C)SC

| product | reaction energy (kcal/mol) | barrier (kcal/mol) |
|---|---|---|
| C.C/C=C\C(C)=S | 15 ± 1 | 70 ± 1 |
| CSC(C)C1CC1 | 9 ± 1 | 87 ± 2 |
| C/C=C(/CC)SC | 1 ± 1 | 109 ± 1 |

C=C1CC[C@H](O)N[C@H]1C

| product | reaction energy (kcal/mol) | barrier (kcal/mol) |
|---|---|---|
| C=C(CCC=O)C(C)N | 10 ± 1 | 41 ± 1 |
| C=C1CCC=NC1C.O | 11 ± 1 | 50 ± 1 |
| C/C=C(\C)CCC(=N)O | -2 ± 1 | 64 ± 1 |
| C[C@@H]1N[C@@H]2CC[C@@]1(C)O2 | -6 ± 1 | 69 ± 1 |
| C=C(CC)C(C)NC=O | -5 ± 1 | 80 ± 1 |
| C=C(CC)C(C)/N=C/O | 7 ± 1 | 104 ± 1 |

C=C(C)OB1CC=CC1

| product | reaction energy (kcal/mol) | barrier (kcal/mol) |
|---|---|---|
| C=C/C=C\BOC(=C)C | 19 ± 1 | 51 ± 1 |
| CC(C)=[O+][B-]1=CC=CC1 | 38 ± 2 | 52 ± 1 |
| C=C=C.OB1CC=CC1 | 42 ± 1 | 81 ± 1 |
| CC1=CC2CCB(C2)O1 | 5 ± 1 | 111 ± 1 |

CNOC(O)(F)CCON=O

| product | reaction energy (kcal/mol) | barrier (kcal/mol) |
|---|---|---|
| CNOC(=O)CCON=O.F | 4 ± 1 | 39 ± 1 |
| CNOC(O)(F)CC=O.N=O | 14 ± 1 | 42 ± 1 |
| CNO.O=NOCCC(=O)F | 13 ± 1 | 48 ± 1 |
| C=N.O=NOCCC(O)(O)F | -15 ± 1 | 62 ± 1 |
| C=CC(O)(F)ONC.O=NO | 20 ± 1 | 66 ± 1 |

C/C(O)=C/C(F)C(O)(O)CN

| product | reaction energy (kcal/mol) | barrier (kcal/mol) |
|---|---|---|
| C/C(O)=C/C(F)C(=O)CN.O | 16 ± 1 | 45 ± 1 |